Computed reactions, easiest found (gas phase, no zero-point energy; products apart; closed-shell steps only)

reaction, barrier, reaction energy (kcal/mol)
N#CCCC(=O)C(=O)CS>>N#CCCC1(O)SCC1=O  36 ± 1  3 ± 1
N#CCCC(=O)C(=O)CS>>N#CCCC(=O)C1(O)CS1  42 ± 1  4 ± 1
N#CCCC(=O)C(=O)CS>>C=S.N#CCCC(=O)C=O  73 ± 2  33 ± 1
N#CCCC(=O)C(=O)CS>>N=C=CCC(=O)C(=O)CS  95 ± 1  27 ± 1
CC(=O)C(=O)Cc1ccc(Cl)cc1>>CC(=O)C(C=O)c1ccc(Cl)cc1  64 ± 1  4 ± 1
CC(=O)C(=O)Cc1ccc(Cl)cc1>>CC(=O)/C(O)=C/c1ccc(Cl)cc1  73 ± 1  -3 ± 1
CC(=O)C(=O)Cc1ccc(Cl)cc1>>C[C@]12O[C@@H]3C=C(Cl)[C@H]1C=C3CC2=O  82 ± 1  73 ± 1
CC(C)(C)CC(=O)C(=O)CCC(=O)O>>CC(C)(C)CC1(O)OC(O)=CCC1=O  44 ± 1  21 ± 1
CC(C)(C)CC(=O)C(=O)CCC(=O)O>>CC(C)(C)CC(=O)C1(O)CCC(=O)O1  47 ± 1  -2 ± 1
CC(C)(C)CC(=O)C(=O)CCC(=O)O>>CC(C)(C)CC(=O)C1=CCC(O)(O)O1  49 ± 1  17 ± 1
CC(=O)CCC(=O)C(=O)Cc1cccs1>>CC(=O)CCC1(O)O/C1=C/c1cccs1  52 ± 1  30 ± 1
COC(=O)CC(=O)C(=O)Cc1ccco1>>COC1(O)CC(=O)/C(=C/c2ccco2)O1  51 ± 1  8 ± 1
COC(=O)CC(=O)C(=O)Cc1ccco1>>COC(=O)CC(=O)C(C=O)c1ccco1  58 ± 1  4 ± 1
COC(=O)CC(=O)C(=O)Cc1ccco1>>COC(=O)CC(=O)C(=O)/C=C\C=C/C=O  65 ± 1  17 ± 1
COC(=O)CC(=O)C(=O)Cc1ccco1>>COC(=O)CC(=O)C(=O)C=C=C/C=C\O  85 ± 1  34 ± 1
NCC(=O)C(=O)CS>>NCC(=O)C1(O)CS1  42 ± 1  5 ± 1
NCC(=O)C(=O)CS>>C=N.O=C=C(O)CS  60 ± 1  47 ± 1
NCC(=O)C(=O)CS>>NCC=O.O=C1CS1  63 ± 1  28 ± 1
NCC(=O)C(=O)CS>>NCC(=O)/C(O)=C/S  73 ± 1  -1 ± 1
NCC(=O)C(=O)CS>>N/C=C(/O)C(=O)CS  74 ± 1  -1 ± 1
NCC(=O)C(=O)CS>>C=S.NCC(=O)C=O  117 ± 1  33 ± 1
CP(C)CC(=O)C(=O)CC(=O)O>>CP(C)CC1(O)OC(O)=CC1=O  41 ± 1  9 ± 1
CP(C)CC(=O)C(=O)CC(=O)O>>CP(C)CC1(O)OC(=O)CC1=O  42 ± 1  0 ± 1
CP(C)CC(=O)C(=O)CC(=O)O>>CP(C)/C=C1/OC(O)(O)CC1=O  52 ± 1  13 ± 1
CP(C)CC(=O)C(=O)CC(=O)O>>CP(C)CC(=O)/C(O)=C\C(=O)O  64 ± 1  2 ± 1
CP(C)CC(=O)C(=O)CC(=O)O>>CP(C)/C=C(\O)C(=O)CC(=O)O  70 ± 1  4 ± 1
CP(C)CC(=O)C(=O)CC(=O)O>>CP(C)CC(=O)C(=O)C=C=O.O  72 ± 1  26 ± 1
CC(C)(C)CC(=O)C(=O)CC=O>>CC(C)(C)CC1(O)OC=CC1=O  40 ± 1  -1 ± 1
CC(C)(C)CC(=O)C(=O)CC=O>>CC(C)(C)/C=C1\OC(O)CC1=O  48 ± 1  0 ± 1
CC(C)(C)CC(=O)C(=O)CC=O>>C=C(C)C.C=C(O)C(=O)CC=O  56 ± 1  28 ± 1
CC(C)(C)CC(=O)C(=O)CC=O>>CC(C)(C)CC(=O)/C(O)=C/C=O  64 ± 1  -4 ± 1
CC(C)(C)CC(=O)C(=O)CC=O>>CC(C)(C)CC(=O)/C(O)=C\C=O  65 ± 1  4 ± 1